Calculated reaction path (gas phase, no zero-point energy; from a machine-learned potential, ±2 kJ/mol)

CCC(C)(O)SS → CCC(C)=O.SS

Reactant (Å):
C -1.520 0.702 1.288
C -0.560 1.117 0.181
C 0.370 0.027 -0.354
C -0.365 -1.129 -0.991
O 1.207 0.559 -1.357
S 1.390 -0.515 1.095
S 2.660 -1.885 0.284
H -2.118 1.558 1.596
H -2.203 -0.078 0.956
H -0.991 0.333 2.165
H -1.117 1.484 -0.683
H 0.063 1.946 0.529
H 0.348 -1.879 -1.328
H -1.056 -1.588 -0.289
H -0.915 -0.761 -1.857
H 1.687 1.300 -0.976
H 3.544 -1.035 -0.259

Transition state (Å), 192 kJ/mol above it:
C -1.447 0.361 1.363
C -0.776 1.100 0.216
C 0.034 0.272 -0.716
C -0.452 -1.011 -1.246
O 1.098 0.730 -1.270
S 2.051 0.208 1.275
S 2.787 -1.518 0.386
H -2.079 1.050 1.919
H -2.076 -0.455 1.010
H -0.687 -0.045 2.026
H -1.548 1.520 -0.448
H -0.171 1.930 0.571
H 0.197 -1.762 -0.772
H -1.492 -1.213 -1.015
H -0.254 -1.066 -2.315
H 1.668 1.022 -0.425
H 3.571 -0.973 -0.554

Product (Å), at 32 kJ/mol:
C -1.306 -0.176 1.213
C -1.036 0.910 0.175
C -0.153 0.467 -0.967
C -0.485 -0.837 -1.641
O 0.788 1.143 -1.337
S 2.743 1.074 1.402
S 2.523 -0.943 1.097
H -1.916 0.226 2.021
H -1.842 -1.019 0.780
H -0.379 -0.547 1.644
H -1.984 1.232 -0.266
H -0.572 1.785 0.628
H -0.201 -1.658 -0.982
H -1.555 -0.921 -1.828
H 0.071 -0.919 -2.570
H 2.111 1.490 0.289
H 3.613 -1.151 0.345

Bond lengths, start to saddle to product (Å; atoms in order): C3–S6 1.85, 2.83, 3.79; O5–H16 0.96, 1.06, 2.13; S6–H16 2.77, 1.92, 1.35